Computed activation energies (electronic energies, gas phase; ±2 kJ/mol)

product, barrier (kJ/mol)

From CC(=O)NCCCl
C/C(O)=N\CCCl	195  ([1,3] hydrogen shift)
C=CNC(C)=O.Cl	265  (loss of hydrogen chloride)
C=CCl.CC(=N)O	268
C=C(O)NCCCl	284  ([1,3] hydrogen shift)
CC(=O)NC(C)Cl	286
CC(=N)OCCCl	312  ([1,3] shift of a group)
C=C=O.NCCCl	321  (loss of ketene)
C.O=C=NCCCl	366  (loss of methane)
C=NC(C)=O.CCl	448  (loss of chloromethane)